Reactions found by calculation (gas phase, no zero-point energy; relative to the pair in contact; products in contact; closed-shell steps only)

reactant: NC(CC(F)(F)F)=[O:1].O=[N+]=[O:2]
product: [NH2+]=C(CC(F)(F)F)[O:1][O:2]N=O
bonds: formed O1–O2
barrier: 147 ± 3 kJ/mol
reaction energy: 120 ± 3 kJ/mol

reactant: FC(F)(F)C[C:1](=[O:2])[NH2:3].O=[N+:5]=[O:4]
product: FC(F)(F)C[C:1]#[NH+:3].[O-][N+:5](=[O:2])[OH:4]
bonds: broken C1–O2, N3–H6; formed O2–N5, H6–O4
barrier: 315 ± 3 kJ/mol
reaction energy: 117 ± 3 kJ/mol


reactant: CC(=O)[NH:1][N+:2](=O)[O-].O=[N+:4]=[O:3]
product: CC(=O)[NH:1][O-:3].O=[N+:2]=O.[O+]#[N:4]
bonds: broken N1–N2, O3–N4; formed N1–O3
barrier: 193 ± 4 kJ/mol
reaction energy: 70 ± 3 kJ/mol


reactant: NC(=O)[CH2:1][SH:2].[Br-:3]
product: NC(=O)[CH2:1][Br:3].[SH-:2]
bonds: broken C1–S2; formed C1–Br3
barrier: 188 ± 2 kJ/mol
reaction energy: 122 ± 2 kJ/mol


reactant: Nc1ccc(CC(=O)[NH2:1])cc1.[NH4+:2]
product: Nc1ccc(CC(=O)[NH3+:1])cc1.[NH3:2]
bonds: broken N2–H3; formed N1–H3
barrier: 83 ± 4 kJ/mol
reaction energy: 78 ± 4 kJ/mol


reactant: NC(=O)C[CH:1]1C[CH2:2]1.[Cl-:3]
product: NC(=O)C[CH:1](C[CH2-:2])[Cl:3]
bonds: broken C1–C2; formed C1–Cl3
barrier: 349 ± 9 kJ/mol
reaction energy: 299 ± 2 kJ/mol

reactant: O=C(C[CH:2]1C[CH2:3]1)[NH2:1].[Cl-:4]
product: [O-]C(C[CH:2](C[CH3:3])[Cl:4])=[NH:1]
bonds: broken N1–H5, C2–C3; formed C2–Cl4, C3–H5
barrier: 362 ± 9 kJ/mol
reaction energy: 86 ± 2 kJ/mol

reactant: NC(=O)C[CH:1]1C[CH2:2]1.[Cl-:3]
product: NC(=O)C[CH-:1]C[CH2:2][Cl:3]
bonds: broken C1–C2; formed C2–Cl3
barrier: 369 ± 9 kJ/mol
reaction energy: 262 ± 2 kJ/mol


reactant: C=[N+]([O-])[O-:5].C[Si:4](C)(C)[CH2:1][O:2][N+:3](=O)[O-]
product: C=[N+]([O-])[O:5][Si:4](C)(C)C.O=[N:3][O-].[CH2:1]=[O:2]
bonds: broken C1–Si4, O2–N3; formed Si4–O5
barrier: 108 ± 4 kJ/mol
reaction energy: -194 ± 4 kJ/mol

reactant: C[Si](C)(C)CO[N+:1](=O)[O-:2].[O-][N+:4]([O-])=[CH2:3]
product: C[Si](C)(C)CO[N:1]=O.O=[N:4][O-].[O:2]=[CH2:3]
bonds: broken N1–O2, C3–N4; formed O2–C3
barrier: 121 ± 4 kJ/mol
reaction energy: -132 ± 4 kJ/mol


reactant: CC(=[O:1])[NH:2]N(C)C.[Br-]
product: C/C([OH:1])=[N:2]/N(C)C.[Br-]
bonds: broken N2–H3; formed O1–H3
barrier: 210 ± 2 kJ/mol
reaction energy: 56 ± 2 kJ/mol

reactant: CC(=O)[NH:1][N:2](C)C.[Br-:3]
product: CC([O-])=[NH:1].C[N:2](C)[Br:3]
bonds: broken N1–N2; formed N2–Br3
barrier: 268 ± 2 kJ/mol
reaction energy: 202 ± 3 kJ/mol

reactant: CC(=O)[NH:1][N:2](C)[CH3:3].[Br-]
product: CC(=O)[NH-:1].C[NH+:2]=[CH2:3].[Br-]
bonds: broken N1–N2, C3–H4; formed N2–H4
barrier: 283 ± 2 kJ/mol
reaction energy: 47 ± 2 kJ/mol

reactant: CC(=O)[NH:1][N:2](C)[CH3:3].[Br-]
product: CC(=O)[NH2:1].C[N:2]=[CH2:3].[Br-]
bonds: broken N1–N2, C3–H4; formed N1–H4
barrier: 311 ± 2 kJ/mol
reaction energy: -59 ± 2 kJ/mol

reactant: CC(=O)N[N:1](C)[CH3:2].[Br-:3]
product: CC(=O)N[N-:1]C.[CH3:2][Br:3]
bonds: broken N1–C2; formed C2–Br3
barrier: 367 ± 9 kJ/mol
reaction energy: 293 ± 3 kJ/mol


reactant: CC(=O)[NH:1]OC(F)(F)F.C[S-:2]
product: C/C([O-])=[N:1]/OC(F)(F)F.C[SH:2]
bonds: broken N1–H3; formed H3–S2
barrier: 10 ± 3 kJ/mol
reaction energy: -2 ± 3 kJ/mol

reactant: C[C:1](NOC(F)(F)F)=[O:2].[S-][CH3:3]
product: C[C:1](NOC(F)(F)F)([OH:2])[CH2:3][S-]
bonds: broken C3–H4; formed C1–C3, O2–H4
barrier: 331 ± 3 kJ/mol
reaction energy: 10 ± 3 kJ/mol